Computed reactions and their energies (gas phase, electronic energies; products apart, ions in contact; from a machine-learned potential, ±0.7 kcal/mol)

reactant: C[C@H]1[C@H](C)CC[C@:2]1([O:1]C)[NH2:3]
product: C[C@H]1[C@H](C)CC[C:2]1=[NH:3].C[OH:1]
bonds: broken O1–C2, N3–H4; formed O1–H4
reaction energy: 12.9 kcal/mol

reactant: C[C@H]1[C@H](C)CC[C@:3]1([O:2][CH3:1])[NH2:4]
product: C[C@H]1[C@H](C)CC[C:3]1=[NH:4].[CH2:1]=[O:2].[H:5][H:6]
bonds: broken C1–H5, O2–C3, N4–H6; formed H5–H6
reaction energy: 42.1 kcal/mol

reactant: CO[C@:1]1([NH2:2])CC[C@@H](C)[C@@H:3]1C
product: CO[C:1](CCC(C)[CH2:3]C)=[NH:2]
bonds: broken C1–C3, N2–H4; formed C3–H4
reaction energy: 1.8 kcal/mol

reactant: CO[C@]1(N)CC[C@@H:1]([CH3:2])[C@@H:3]1C
product: COC(N)(CC[CH:1]=[CH2:2])[CH2:3]C
bonds: broken C1–C3, C2–H4; formed C3–H4
reaction energy: 19.2 kcal/mol

* * *

reactant: C/C(CCl)=[N:1]\[O:2][C:3](=O)[OH:4]
product: C/C(CCl)=[NH+:1]\[O-:2].O=[C:3]=[O:4]
bonds: broken O2–C3, O4–H5; formed N1–H5
reaction energy: 5.7 kcal/mol

reactant: O=[C:3](O)[O:2]/N=C(/CCl)[CH3:1]
product: ClCC(N=[O:2])=[CH2:1].O=[CH:3]O
bonds: broken C1–H4, O2–C3; formed C3–H4
reaction energy: 45.2 kcal/mol

* * *

reactant: C[C:1](=C=NC#N)[CH:2](N)N
product: C[C:1]#C[N-]C#N.N[CH:2]=[NH2+]
bonds: broken C1–C2
reaction energy: 12.6 kcal/mol

reactant: C[C:1](C(N)[NH2:3])=[C:2]=NC#N
product: C[C@@:1]1(/[CH:2]=N\C#N)[C@H](N)[NH:3]1
bonds: broken N3–H4; formed C1–N3, C2–H4
reaction energy: -0.7 kcal/mol

reactant: CC(=C=[N:1][C:2]#N)[CH:3](N)N
product: CC(C#[N:1])=[C:3](N)N.N#[CH:2]
bonds: broken N1–C2, C3–H4; formed C2–H4
reaction energy: -24.2 kcal/mol